Isomers, calculated energies in kcal/mol (electronic energies, gas phase; best shapes found; machine-learned potential)

isomer,energy
C=N/C=C(\O)CN,0.0
C/N=C\C(=O)CN,1.5 ± 0.5
C=N/C=C(/O)CN,1.7 ± 0.5
NCC1(O)C=NC1,12.5 ± 0.5
NC[C@@]12CN[C@@H]1O2,28.8 ± 0.5

isomer,energy
CC(=O)CC(C=N)C/C=C\OC(F)(F)F,0.0
C=CC(/N=C/CCC(C)=O)OC(F)(F)F,2.3 ± 1.1
C=C[C@@H](N[C@H]1CC=C(C)O1)OC(F)(F)F,5.0 ± 1.1
C=CC(N/C=C/CC(C)=O)OC(F)(F)F,6.4 ± 1.1

isomer,energy
C[C@@H]1[C@H](S)C=N[C@@H]1OC(F)(F)F,0.0
N=CC(S)C/C=C/OC(F)(F)F,19.4 ± 0.8
C=CC(/N=C/CS)OC(F)(F)F,19.9 ± 0.8
C=C[C@@H](N[C@@H]1CS1)OC(F)(F)F,20.9 ± 0.8
C=CC(N/C=C/S)OC(F)(F)F,23.2 ± 0.8
C=CC(NCC=S)OC(F)(F)F,25.8 ± 0.8
C=[C-]C([NH2+]/C=C/S)OC(F)(F)F,99.6 ± 0.9

isomer,energy
N#Cc1ccc(/C=C/CCC=N)cc1,0.0
C=CNC(C=C)c1ccc(C#N)cc1,11.7 ± 1.0
C=CN1[C@@H](C)[C@@H]1c1ccc(C#N)cc1,17.8 ± 1.0